Computed reactions, easiest found (electronic energies, gas phase; relative to the pair in contact; products in contact)

reaction, barrier, reaction energy (kcal/mol)
C=[N+]([O-])[O-].CC(=O)OC(=O)CCC#N >> C=[N+]([O-])OC(C)=O.N#CCCC(=O)[O-]  12.9 ± 1.0  -7.1 ± 1.0
F.[C-]#CC=C >> C#CC=C.[F-]  21.0 ± 0.4  +12.1 ± 0.4
F.[C-]#CC=C >> C=C/[C-]=C\F  23.1 ± 0.3  +17.7 ± 0.4